Lowest calculated barriers found (gas phase, electronic energies; products apart; closed-shell steps only; machine-learned potential)

reactant: S=C=C1CC2=C1N=CC2
product: S=C=C1CC2=CCN=C12
barrier: 26.4 ± 0.6 kcal/mol
reaction energy: -5.2 ± 0.6 kcal/mol

reactant: S=C=C1CC2=C1N=CC2
product: C=C1CC=NC1=C=C=S
barrier: 26.8 ± 0.7 kcal/mol
reaction energy: -22.1 ± 0.6 kcal/mol

reactant: S=C=C1CC2=C1N=CC2
product: S=C=C1CC2C=CN=C12
barrier: 31.2 ± 0.6 kcal/mol
reaction energy: -6.5 ± 0.6 kcal/mol

reactant: S=C=C1CC2=C1N=CC2
product: S=CC1=C2N=CCC2=C1
barrier: 73.7 ± 0.6 kcal/mol
reaction energy: +21.6 ± 2.1 kcal/mol

reactant: S=C=C1CC2=C1N=CC2
product: S=C=C1C=C2CCN=C12
barrier: 81.1 ± 0.7 kcal/mol
reaction energy: +2.4 ± 0.6 kcal/mol

reactant: C=C(NS)C(=C)C(C)O
product: C=C(/C(C)=N\S)C(C)O
barrier: 61.2 ± 0.7 kcal/mol
reaction energy: -5.5 ± 0.6 kcal/mol

reactant: C=C(NS)C(=C)C(C)O
product: C=C=C(C)NS.C=CO
barrier: 68.6 ± 0.6 kcal/mol
reaction energy: +39.5 ± 0.6 kcal/mol

reactant: C=C(NS)C(=C)C(C)O
product: C=CC(=C)NS.CC=O
barrier: 88.1 ± 0.7 kcal/mol
reaction energy: +14.9 ± 0.6 kcal/mol

reactant: CCC1=CNC1(CC)CN
product: CC/C(C=N)=C(\CC)CN
barrier: 34.2 ± 0.7 kcal/mol
reaction energy: -14.9 ± 0.7 kcal/mol

reactant: CCC1=CNC1(CC)CN
product: C=N.CCC1=C(CC)NC1
barrier: 58.6 ± 0.7 kcal/mol
reaction energy: +24.1 ± 0.7 kcal/mol

reactant: CCC1=CNC1(CC)CN
product: C=C.CCC1=C(CN)NC1
barrier: 63.0 ± 0.7 kcal/mol
reaction energy: +30.1 ± 0.7 kcal/mol

reactant: CCC1=CNC1(CC)CN
product: C=N.CCC1=C[NH2+][C-]1CC
barrier: 67.8 ± 0.7 kcal/mol
reaction energy: +73.3 ± 0.7 kcal/mol

reactant: CCC1=CNC1(CC)CN
product: CCC1=C(CC)C(CN)N1
barrier: 77.2 ± 2.2 kcal/mol
reaction energy: -1.9 ± 0.7 kcal/mol

reactant: CCC1=CNC1(CC)CN
product: CCC1=CN=C1CC.CN
barrier: 86.2 ± 2.2 kcal/mol
reaction energy: +48.9 ± 0.7 kcal/mol

reactant: CCC1=CNC1(CC)CN
product: CC.CCC1=CN=C1CN
barrier: 94.4 ± 0.7 kcal/mol
reaction energy: +47.1 ± 0.7 kcal/mol

reactant: C[C@H]1C[C@]2(CC[C@H]2Br)N1
product: C=C1CCC1Br.CC=N
barrier: 61.4 ± 2.1 kcal/mol
reaction energy: +18.4 ± 0.6 kcal/mol

reactant: C=C(C)SC(C(=N)O)P(N)Br
product: C=C(C)SC(C(N)=O)P(N)Br
barrier: 32.9 ± 0.8 kcal/mol
reaction energy: -16.0 ± 0.8 kcal/mol

reactant: C=C(C)SC(C(=N)O)P(N)Br
product: CC1(C)OC(=N)C(P(N)Br)S1
barrier: 47.6 ± 0.8 kcal/mol
reaction energy: -15.5 ± 0.8 kcal/mol

reactant: C=C(C)SC(C(=N)O)P(N)Br
product: C[C@H]1CNC(=O)[C@H](P(N)Br)S1
barrier: 53.2 ± 0.8 kcal/mol
reaction energy: -27.7 ± 0.8 kcal/mol

reactant: C=C(C)SC(C(=N)O)P(N)Br
product: C=C(C)SC(C#N)P(N)Br.O
barrier: 63.6 ± 0.8 kcal/mol
reaction energy: +11.1 ± 0.8 kcal/mol

reactant: C=NC(=N)/C(O)=C/C
product: C=NC(=[NH2+])/C([O-])=C/C
barrier: 18.7 ± 0.6 kcal/mol
reaction energy: +16.8 ± 0.6 kcal/mol

reactant: C=NC(=N)/C(O)=C/C
product: CC1CN=C(N)C1=O
barrier: 33.3 ± 0.6 kcal/mol
reaction energy: -29.4 ± 0.6 kcal/mol

reactant: C=NC(=N)/C(O)=C/C
product: C/C=C(\O)C#N.C=N
barrier: 59.6 ± 0.6 kcal/mol
reaction energy: +16.7 ± 0.6 kcal/mol

reactant: O=C=C(F)C1(Cl)CC1
product: O=C1CCC(Cl)=C1F
barrier: 36.6 ± 0.6 kcal/mol
reaction energy: -45.3 ± 0.6 kcal/mol

reactant: O=C=C(F)C1(Cl)CC1
product: O=C(Cl)C(F)=C1CC1
barrier: 39.0 ± 0.6 kcal/mol
reaction energy: -13.1 ± 0.6 kcal/mol

reactant: O=C=C(F)C1(Cl)CC1
product: C=C(CCl)C(F)=C=O
barrier: 59.0 ± 2.1 kcal/mol
reaction energy: -9.8 ± 0.6 kcal/mol

reactant: O=C=C(F)C1(Cl)CC1
product: FC1=C(Cl)CC1.[C-]#[O+]
barrier: 59.7 ± 0.6 kcal/mol
reaction energy: -15.0 ± 0.6 kcal/mol

reactant: O=C=C(F)C1(Cl)CC1
product: O=C1[C@H](F)[C@@]2(Cl)C[C@@H]12
barrier: 83.1 ± 0.6 kcal/mol
reaction energy: -9.2 ± 0.6 kcal/mol

reactant: CONC(C)=C=S
product: C=O.CC(=N)C=S
barrier: 26.0 ± 0.5 kcal/mol
reaction energy: -33.4 ± 0.5 kcal/mol

reactant: CONC(C)=C=S
product: CO/N=C(\C)C=S
barrier: 45.7 ± 0.5 kcal/mol
reaction energy: -23.5 ± 0.5 kcal/mol

reactant: CCN(O)C1CO1
product: CCN(O)CC=O
barrier: 40.8 ± 0.5 kcal/mol
reaction energy: -18.6 ± 0.5 kcal/mol

reactant: CCN(O)C1CO1
product: C/C=N/C1CO1.O
barrier: 61.3 ± 0.5 kcal/mol
reaction energy: -26.5 ± 0.5 kcal/mol

reactant: CCN(O)C1CO1
product: C/C=N\C1CO1.O
barrier: 62.0 ± 0.5 kcal/mol
reaction energy: -22.5 ± 0.5 kcal/mol

reactant: CCN(O)C1CO1
product: CC/N=C\OCO
barrier: 65.0 ± 0.6 kcal/mol
reaction energy: -49.3 ± 0.5 kcal/mol

reactant: CCN(O)C1CO1
product: CC/N=C1\CO1.O
barrier: 73.2 ± 2.1 kcal/mol
reaction energy: -19.4 ± 0.5 kcal/mol

reactant: CCN(O)C1CO1
product: C=C.ONC1CO1
barrier: 76.8 ± 0.5 kcal/mol
reaction energy: +24.1 ± 0.5 kcal/mol

reactant: CC1=C(Cl)[C@H]([C@@H](C)F)CC1
product: C=CC1CCC(C)=C1Cl.F
barrier: 60.7 ± 0.7 kcal/mol
reaction energy: +17.3 ± 0.7 kcal/mol

reactant: CC1=C(Cl)[C@H]([C@@H](C)F)CC1
product: C/C=C1/CCC(C)=C1Cl.F
barrier: 63.1 ± 0.7 kcal/mol
reaction energy: +13.9 ± 0.7 kcal/mol

reactant: CC1=C(Cl)[C@H]([C@@H](C)F)CC1
product: CC1=CCC=C1Cl.CCF
barrier: 81.6 ± 2.1 kcal/mol
reaction energy: +24.2 ± 0.7 kcal/mol

reactant: CC1=C(Cl)[C@H]([C@@H](C)F)CC1
product: C[C@@H](F)C1=C[C@@](C)(Cl)CC1
barrier: 86.0 ± 2.1 kcal/mol
reaction energy: +0.2 ± 0.7 kcal/mol

reactant: CC1=C(Cl)[C@H]([C@@H](C)F)CC1
product: C[C@]12CC[C@H]([C@@H]1Cl)[C@H](F)C2
barrier: 113.8 ± 0.7 kcal/mol
reaction energy: -9.9 ± 0.7 kcal/mol

reactant: CC(=O)[C@H]1N(C)[C@@]1(F)C#CO
product: C=NC(C(C)=O)C(F)=C=CO
barrier: 35.3 ± 0.8 kcal/mol
reaction energy: -16.7 ± 0.8 kcal/mol

reactant: CC1N=C1[BH2-][NH+]1C=NCN1
product: BN1C=NCN1.CC1C=N1
barrier: 55.9 ± 0.7 kcal/mol
reaction energy: +8.6 ± 0.7 kcal/mol